Calculated reaction path (electronic energies, gas phase; ±0.5 kcal/mol)

NCC1(F)CCS1 → F.NCC1=CCS1 (loss of hydrogen fluoride)

Start (Å)
N 0.18 -1.84 0.60
C -1.03 -1.13 0.20
C -0.73 0.33 -0.05
F -1.91 0.91 -0.49
C 0.44 0.70 -0.96
C 1.13 1.69 0.00
S -0.02 1.25 1.36
H 0.47 -1.53 1.52
H -0.01 -2.83 0.66
H -1.38 -1.55 -0.74
H -1.85 -1.18 0.92
H 0.10 1.14 -1.89
H 1.06 -0.17 -1.16
H 2.17 1.45 0.23
H 1.04 2.73 -0.28

Saddle point (Å), 57.9 kcal/mol above the start
N -0.03 -2.09 0.86
C -0.96 -1.12 0.29
C -0.21 0.16 0.13
F -1.79 0.99 -1.14
C 0.62 0.68 -0.92
C 1.24 1.81 -0.09
S 0.11 1.36 1.29
H 0.05 -1.97 1.86
H -0.36 -3.03 0.69
H -1.25 -1.43 -0.71
H -1.86 -0.94 0.87
H -0.43 1.05 -1.42
H 1.20 0.04 -1.57
H 2.27 1.66 0.22
H 1.07 2.82 -0.44

Product (Å), 14.7 kcal/mol from the start
N -0.16 -2.20 1.15
C -0.73 -1.26 0.18
C 0.09 -0.02 0.12
F -2.00 1.45 -1.70
C 0.84 0.58 -0.82
C 1.34 1.75 -0.03
S 0.38 1.15 1.43
H -0.07 -1.75 2.05
H -0.79 -2.98 1.28
H -0.71 -1.72 -0.81
H -1.77 -0.98 0.39
H -1.21 1.17 -1.30
H 1.06 0.28 -1.83
H 2.41 1.76 0.17
H 1.00 2.74 -0.35

Changing bonds at start, saddle and product (Å; atoms numbered as listed): C3–F4 1.39, 2.20, 3.14; C5–H12 1.09, 1.22, 2.18; F4–H12 2.47, 1.40, 0.93